Lowest calculated barriers found (gas phase, electronic energies; products apart; from a machine-learned potential, ±0.6 kcal/mol)

C=NC(N)C(O)=C=CC
  CC(C#CO)C/N=C/N   barrier 29 kcal/mol   ΔE -1 kcal/mol
  C=[N+]1C(CC)=C([O-])C1N   barrier 62 kcal/mol   ΔE -11 kcal/mol

* * *

N#CC1=CCCNO1
  C=CC(=O)C#N.C=N   barrier 28 kcal/mol   ΔE -5 kcal/mol
  N#CC(=O)/C=C\CN   barrier 72 kcal/mol   ΔE -26 kcal/mol